Easiest reactions found, calculated (electronic energies, gas phase; from a machine-learned potential, ±0.5 kcal/mol)

reactant: CC1([SiH3])N[SiH2]C1=O
product: CC(=[SiH2])N[SiH2]C=O
barrier: 50.0 kcal/mol
reaction energy: +21.8 kcal/mol

reactant: CC1([SiH3])N[SiH2]C1=O
product: CC1([SiH2-])[NH2+][SiH2]C1=O
barrier: 52.8 kcal/mol
reaction energy: +39.4 kcal/mol

reactant: CC1([SiH3])N[SiH2]C1=O
product: C=C([SiH3])C(=O)[SiH2]N
barrier: 67.5 kcal/mol
reaction energy: -9.8 kcal/mol

reactant: CC1([SiH3])N[SiH2]C1=O
product: CC1([SiH3])[NH+]2[SiH-]C21O
barrier: 78.7 kcal/mol
reaction energy: +44.5 kcal/mol

reactant: CC1([SiH3])N[SiH2]C1=O
product: O=C1[SiH2]NCC1[SiH3]
barrier: 89.3 kcal/mol
reaction energy: -13.7 kcal/mol